Computed reactions and their energies (gas phase, electronic energies; relative to separate molecules; products apart, ions in contact; closed-shell steps only; machine-learned potential)

[O-][N+]([CH:3](Cl)[CH2:2][OH:1])=[O:4]>>[O-]/[N+](=[CH:3]\Cl)[OH:4].[O:1]=[CH2:2]
broken O1-H5, C2-C3; formed O4-H5
ΔE = 35.4 ± 0.5 kcal/mol

O=[N+:3]([CH:2](Cl)[CH2:1]O)[O-:4]>>O/[CH:1]=[CH:2]\Cl.O=[N:3][OH:4]
broken C1-H5, C2-N3; formed O4-H5
ΔE = 10.0 ± 0.5 kcal/mol

O=[N+:3]([CH:2](Cl)[CH2:1]O)[O-:4]>>O/[CH:1]=[CH:2]/Cl.O=[N:3][OH:4]
broken C1-H5, C2-N3; formed O4-H5
ΔE = 14.5 ± 0.5 kcal/mol

[O-][N+:2]([CH:1](Cl)CO)=[O:3]>>O=[N:2][O:3][CH:1](Cl)CO
broken C1-N2; formed C1-O3
ΔE = -3.5 ± 0.5 kcal/mol

O=[N+]([CH:1](Cl)CO)[O-:2]>>[O-]/[N+](=[C:1](\Cl)CO)[OH:2]
broken C1-H3; formed O2-H3
ΔE = 14.8 ± 0.5 kcal/mol

---

C1C([NH2:1])N2SN12.OC/[C:3](O)=[CH:2]/O>>OC[C:3](O)([NH:1]C1CN2SN12)[CH2:2]O
broken N1-H4; formed N1-C3, H4-C2
ΔE = -15.2 ± 0.8 kcal/mol

---

CC1[CH2:1]C=C(F)C(=O)[N:2]1C>>CC1[CH:1]=CC(F)=C([O-])[NH+:2]1C
broken C1-H3; formed N2-H3
ΔE = 36.2 ± 0.7 kcal/mol

CN1C(=O)C(F)=[CH:2]C[CH:1]1C>>C[N+]1=[C:1](C)C[CH2:2]C(F)=C1[O-]
broken C1-H3; formed C2-H3
ΔE = 36.2 ± 0.7 kcal/mol

CN1C(=O)[C:3](F)=[CH:2]CC1[CH3:1]>>CN1C(=O)[C@:3]2(F)[CH2:1][C@H]1C[CH2:2]2
broken C1-H4; formed C1-C3, C2-H4
ΔE = -8.8 ± 0.7 kcal/mol

CC1C[CH:1]=C(F)C(=O)N1[CH3:2]>>CC1C[CH2:1]C(F)=C([O-])[N+]1=[CH2:2]
broken C2-H3; formed C1-H3
ΔE = 35.8 ± 0.7 kcal/mol

C[CH:1]1CC=C(F)[C:2](=O)[N:3]1C>>C/[C:1](C/C=C(/F)[CH:2]=O)=[N:3]\C
broken C1-H4, C2-N3; formed C2-H4
ΔE = 31.4 ± 0.7 kcal/mol

CC1N(C)C(=[O:2])C(F)=C[CH2:1]1>>CC1N(C)C([OH:2])=C(F)C=[CH:1]1
broken C1-H3; formed O2-H3
ΔE = 24.3 ± 0.7 kcal/mol

---

NC1(OO)CC(=[O:1])/C(=C\[OH:2])O1>>NC1(OO)CC([OH:1])=C(C=[O:2])O1
broken O2-H3; formed O1-H3
ΔE = 3.6 ± 0.8 kcal/mol

N[C:1]1(O[OH:2])CC(=O)/C(=C\O)[O:3]1>>[NH2+]=[C:1](CC(=O)/C(=C\O)[OH:3])O[O-:2]
broken C1-O3, O2-H4; formed O3-H4
ΔE = 18.4 ± 0.8 kcal/mol

O=C1C[C:2](OO)([NH2:1])[O:4]/C1=[CH:3]/O>>O=C(C[C:2](OO)=[NH:1])C([CH2:3]O)=[O:4]
broken N1-H5, C2-O4; formed C3-H5
ΔE = 6.9 ± 0.8 kcal/mol

---

C/[O+:2]=[C:1](\O)C[C:3](F)(F)[F:4]>>C[O:2][C:3](F)(F)C[C:1](=[OH+])[F:4]
broken C1-O2, C3-F4; formed C1-F4, O2-C3
ΔE = 15.3 ± 0.6 kcal/mol

C/[O+]=C(\O)[CH2:1][C:2](F)(F)[F:3]>>C/[O+]=C(\O)[CH:1]=[C:2](F)F.[FH:3]
broken C1-H4, C2-F3; formed F3-H4
ΔE = 18.9 ± 0.6 kcal/mol

C/[O+]=C(/[CH2:1]C(F)(F)F)[OH:2]>>CO/C(=[CH:1]/C(F)(F)F)[OH2+:2]
broken C1-H3; formed O2-H3
ΔE = 44.1 ± 0.6 kcal/mol

---

C[C@H]1CC[N:1]([OH:2])[C@@:3]1(F)[Cl:4]>>C[C@H]1CC[N:1]([Cl:4])[C@:3]1(F)[OH:2]
broken N1-O2, C3-Cl4; formed N1-Cl4, O2-C3
ΔE = -16.2 ± 0.6 kcal/mol

C[C@H]1C[CH2:1][N:2]([OH:3])[C@@]1(F)Cl>>C[C@H]1C[CH:1]=[N:2][C@@]1(F)Cl.[OH2:3]
broken C1-H4, N2-O3; formed O3-H4
ΔE = -24.8 ± 0.6 kcal/mol

---

COP1CC1[NH2:1].C[C@@]1(O)[O:2][C@@H:3]1F>>COP1C[C@H]1[NH:1][C@H:3](F)C(C)(O)[OH:2]
broken N1-H4, O2-C3; formed N1-C3, H4-O2
ΔE = -34.1 ± 0.8 kcal/mol

---

CC(N(C)[OH:2])=[O:1].CN([S+]=O)C(=O)N(N)[O-]>>C/C(=[N+](\C)[O-:2])[OH:1].CN([S+]=O)C(=O)N(N)[O-]
broken O2-H3; formed O1-H3
ΔE = 10.4 ± 2.3 kcal/mol